Lowest calculated barriers found (gas phase, electronic energies; products apart; from a machine-learned potential)

{
 "reactant": "CC(C)C(=O)C(N)=O",
 "reactions_kcal_mol": [
  {
   "product": "CC(C)C(=O)C(=N)O",
   "barrier": 50,
   "reaction_energy": 14,
   "error": 1,
   "type": "[1,3] hydrogen shift"
  },
  {
   "product": "CC(C)C1(O)NC1=O",
   "barrier": 54,
   "reaction_energy": 43,
   "error": 1
  },
  {
   "product": "CC(C)C1(O)OC1=N",
   "barrier": 64,
   "reaction_energy": 43,
   "error": 1
  },
  {
   "product": "CC(C)=C(O)C(N)=O",
   "barrier": 76,
   "reaction_energy": 8,
   "error": 1,
   "type": "[1,3] hydrogen shift"
  },
  {
   "product": "C=CC.NC(=O)C=O",
   "barrier": 78,
   "reaction_energy": 33,
   "error": 1,
   "type": "loss of propene"
  },
  {
   "product": "CCC.N=C=O.[C-]#[O+]",
   "barrier": 87,
   "reaction_energy": 21,
   "error": 1
  }
 ]
}

---

{
 "reactant": "C[C@]12O[C@H]1CC2=O",
 "reactions_kcal_mol": [
  {
   "product": "C=COC(C)=C=O",
   "barrier": 32,
   "reaction_energy": 7,
   "error": 1
  },
  {
   "product": "C=CC(C)=O.[C-]#[O+]",
   "barrier": 55,
   "reaction_energy": -26,
   "error": 2,
   "type": "loss of carbon monoxide"
  },
  {
   "product": "CC1(O)C=CC1=O",
   "barrier": 61,
   "reaction_energy": -13,
   "error": 1
  },
  {
   "product": "C=C1C(=O)CC1O",
   "barrier": 63,
   "reaction_energy": -10,
   "error": 1
  },
  {
   "product": "C[C@]12O[C@H]1C=C2O",
   "barrier": 84,
   "reaction_energy": 27,
   "error": 1,
   "type": "[1,3] hydrogen shift"
  }
 ]
}

---

{
 "reactant": "C=C=C(OC(N)Cl)C(C)=C=O",
 "reactions_kcal_mol": [
  {
   "product": "C=C=C(OC=N)C(C)=C=O.Cl",
   "barrier": 19,
   "reaction_energy": 13,
   "error": 1,
   "type": "loss of hydrogen chloride"
  },
  {
   "product": "C=CC(=O)C(C)=C=O.N=CCl",
   "barrier": 35,
   "reaction_energy": -16,
   "error": 1
  },
  {
   "product": "CC#CC(C)=C=O.NC(=O)Cl",
   "barrier": 47,
   "reaction_energy": -14,
   "error": 1
  },
  {
   "product": "C=C=C1O[C@H](Cl)NC(=O)[C@@H]1C",
   "barrier": 47,
   "reaction_energy": -29,
   "error": 1
  },
  {
   "product": "C=C=C(O)C(C)=C=O.N=CCl",
   "barrier": 50,
   "reaction_energy": 15,
   "error": 1
  }
 ]
}